Loss of hydrogen fluoride, calculated (gas phase, no zero-point energy; relative to the pair in contact; products in contact; closed-shell steps only; machine-learned potential, ±3 kJ/mol)

(barrier, reaction energy; kJ/mol)
FC(F)(F)/C=C/CCl.[F-] | F.FC(F)=C=CCCl.[F-] | 140 | 58
CN(C)/C=C/CCl.[F-] | C=NC.F.[CH-]=CCCl | 320 | 236
C=[OH+].FC(F)/C=C\CCl | C=O.F.F[CH+]/C=C\CCl | 66 | 56
C=[OH+].FC(F)(F)c1ccc(/C=C/CCl)cc1 | C=O.F.F[C+](F)c1ccc(/C=C/CCl)cc1 | 24 | -21